Computed reactant, transition state and product (gas phase, electronic energies; from a machine-learned potential, ±1.9 kJ/mol)

CN1COC1Cl → C=NC.O=CCl (retro-[2+2] cycloaddition)

Start (Å)
C -0.783 -1.212 -0.125
N -0.549 0.212 -0.030
C 0.408 0.866 -0.919
O 0.885 1.654 0.189
C 0.203 0.792 1.048
Cl 1.354 -0.355 1.898
H -1.373 -1.409 -1.018
H 0.144 -1.789 -0.166
H -1.355 -1.537 0.740
H 1.189 0.205 -1.308
H -0.025 1.483 -1.702
H -0.334 1.273 1.858

Saddle point (Å), 149 kJ/mol above the start
C -0.533 -1.329 -0.093
N -0.293 0.100 -0.061
C 0.115 0.810 -1.118
O 1.086 1.699 0.368
C 0.279 0.883 1.018
Cl 1.131 -0.352 2.196
H -1.045 -1.576 -1.019
H 0.399 -1.884 -0.006
H -1.174 -1.596 0.742
H 0.407 0.252 -2.008
H -0.178 1.835 -1.262
H -0.429 1.342 1.706

Product (Å), -29 kJ/mol from the start
C -0.709 -1.505 -0.380
N -0.389 -0.095 -0.271
C -0.120 0.532 -1.338
O 1.235 2.290 1.049
C 0.742 1.448 1.717
Cl 1.669 0.101 2.400
H -0.693 -1.871 -1.411
H 0.008 -2.067 0.215
H -1.695 -1.677 0.048
H -0.131 0.059 -2.323
H 0.146 1.582 -1.275
H -0.298 1.386 2.033

Bond lengths, start to saddle to product (Å; atoms in order): N2–C5 1.44, 1.45, 2.76; C3–O4 1.44, 1.99, 3.26


CC(Cl)C#CNS → CC=C=C(Cl)NS ([1,3] shift of a group)

Start (Å)
C -1.654 -0.247 1.627
C -0.398 -0.908 1.086
Cl -0.795 -2.612 0.609
C 0.171 -0.186 -0.034
C 0.611 0.419 -0.981
N 1.144 1.115 -2.003
S 2.599 0.580 -2.710
H -1.411 0.751 1.986
H -2.063 -0.837 2.443
H -2.400 -0.166 0.840
H 0.344 -1.019 1.872
H 0.487 1.507 -2.656
H 3.394 1.539 -2.216

Saddle point (Å), 170 kJ/mol above the start
C -1.659 -0.110 1.787
C -0.226 -0.108 1.419
Cl -0.108 -2.009 -0.705
C 0.305 0.668 0.460
C 0.595 0.589 -0.754
N 1.004 0.692 -1.974
S 2.347 -0.283 -2.456
H -1.783 0.375 2.758
H -1.988 -1.143 1.882
H -2.260 0.404 1.044
H 0.457 -0.716 1.999
H 0.289 0.821 -2.678
H 3.061 0.755 -2.918

Product (Å), -8 kJ/mol from the start
C -1.482 0.430 1.953
C -0.209 -0.153 1.415
Cl -0.189 -2.217 -1.774
C 0.015 -0.394 0.150
C 0.237 -0.642 -1.112
N 0.821 0.284 -1.996
S 2.413 -0.097 -2.516
H -1.278 1.367 2.469
H -1.935 -0.251 2.673
H -2.193 0.617 1.153
H 0.577 -0.386 2.126
H 0.234 0.464 -2.799
H 3.024 0.911 -1.879

Changing bonds at start, saddle and product (Å; atoms numbered as listed): C2–Cl3 1.81, 2.85, 3.80; Cl3–C5 3.70, 2.69, 1.76